Easiest computed reactions found for O/C=C\C(F)F, by partner (gas phase, no zero-point energy; reactants and products apart; ±0.7 kcal/mol)

hydrazoic acid: O[C@H]1NN=N[C@H]1C(F)F, barrier 21 kcal/mol, ΔE -24 kcal/mol
hydrogen fluoride: OC(F)CC(F)F, barrier 40 kcal/mol, ΔE -20 kcal/mol
furan: O=C[C@H](C(F)F)[C@H]1C=COC1, barrier 36 kcal/mol, ΔE -11 kcal/mol
methyl azide: CN1N=N[C@H](O)[C@@H]1C(F)F, barrier 24 kcal/mol, ΔE -26 kcal/mol
phosphaethene: CPC(C=O)C(F)F, barrier 12 kcal/mol, ΔE -36 kcal/mol
formic acid: O=CCC(F)F.O=CO, barrier 16 kcal/mol, ΔE -7 kcal/mol
trimethylphosphine: C[PH](C)(C)O/C=C\C(F)F, barrier 15 kcal/mol, ΔE 5 kcal/mol
aniline: NC1=CC=C[C@H]([C@H](C=O)C(F)F)C1, barrier 42 kcal/mol, ΔE 1 kcal/mol